Calculated relative energies of isomers, kcal/mol (electronic energies, gas phase; best shapes found; from a machine-learned potential, ±0.6 kcal/mol)

isomer,energy
CP[C@@H](O)[C@H](S)/C(C)=C(/C)S,0.0
C/C(S)=C(\C)C(S)C=[PH](C)O,2.5
CPC(O)C1[SH+]C1(C)C(C)[S-],40.3

isomer,energy
CC(C=S)CSC(N)=O,0.0
CC1CSNC(=O)SC1,0.3
CC1CSN=C(O)SC1,11.1
CC(CS)CSN=C=O,12.5
C=C(C)CSNC(O)=S,14.2
CC(C=S)CSC(=N)O,17.4

isomer,energy
CCN=C=NOC,0.0
CONC1=NCC1,3.1
C=NC(=C)NOC,4.2

isomer,energy
NN1COCNS1,0.0
C=NSN(N)CO,9.1
COCNSN=N,11.0
[NH2+]=NCOCN[S-],24.9